Calculated reactions, lowest barriers found (gas phase, electronic energies; reactants and products apart; closed-shell steps only)

Reactions of C/N=C(\F)[C@@H]1[C@H]2C[C@]21C
* C=C1CC1/C=C(/F)NC, barrier 205 ± 3 kJ/mol   energy change 27 ± 3 kJ/mol

* * *

Reactions of C1=CCC=C1.CC(O)Br
* Br.C1=CCC=C1.CC=O, barrier 174 ± 3 kJ/mol   energy change 54 ± 3 kJ/mol  (loss of hydrogen bromide)
* CC(Br)OC1CC=CC1, barrier 220 ± 3 kJ/mol   energy change -56 ± 3 kJ/mol  (addition)
* O[C@@H](Br)C[C@H]1C=CCC1, barrier 244 ± 3 kJ/mol   energy change -77 ± 3 kJ/mol  (addition)

* * *

Reactions of B.C=C(C)C(C)Br
* BCC(Br)C(=C)C.[H][H], barrier 77 ± 2 kJ/mol   energy change 10 ± 2 kJ/mol

* * *

Reactions of C=C1C=C(Cl)COC1
* CC1=CC(Cl)=COC1, barrier 285 ± 2 kJ/mol   energy change -6 ± 2 kJ/mol  ([1,5] hydrogen shift)
* C=C(Cl)CC(=C)C=O, barrier 343 ± 2 kJ/mol   energy change 2 ± 2 kJ/mol
* C=C1C#CCOC1.Cl, barrier 413 ± 2 kJ/mol   energy change 298 ± 2 kJ/mol  (loss of hydrogen chloride)

* * *

Reactions of C=C(C)C(=C)SC(C)(N)F
* C=C(C)C(C)=S.CC(=N)F, barrier 157 ± 3 kJ/mol   energy change 34 ± 3 kJ/mol
* CC1=C(SC(C)(N)F)CC1, barrier 170 ± 3 kJ/mol   energy change 19 ± 3 kJ/mol  (ring closure (ring of 4))
* C=C(C)C(=C)SC(C)=N.F, barrier 171 ± 3 kJ/mol   energy change 36 ± 3 kJ/mol  (loss of hydrogen fluoride)
* C=C(C)C(C)=S.C=C(N)F, barrier 211 ± 3 kJ/mol   energy change 82 ± 3 kJ/mol
* C=C(C)C(=C)S.CC(=N)F, barrier 214 ± 3 kJ/mol   energy change 56 ± 3 kJ/mol

* * *

Reactions of BCF.C/C=N/C=C=S
* C/C=N/C(BCF)C=S, barrier 9 ± 3 kJ/mol   energy change -143 ± 3 kJ/mol  (addition)
* BC(/N=C/C)C(=S)CF, barrier 71 ± 3 kJ/mol   energy change -111 ± 3 kJ/mol

* * *

Reactions of FC(F)(F)OCC(S)Br
* Br.FC(F)(F)OCC=S, barrier 176 ± 3 kJ/mol   energy change 80 ± 3 kJ/mol  (loss of hydrogen bromide)
* Br.FC(F)(F)O/C=C\S, barrier 198 ± 3 kJ/mol   energy change 70 ± 3 kJ/mol  (loss of hydrogen bromide)
* FC(F)(F)OC[CH-][SH+]Br, barrier 200 ± 9 kJ/mol   energy change 128 ± 3 kJ/mol  ([1,2] shift of a group)
* FC(F)(F)OC(Br)CS, barrier 245 ± 3 kJ/mol   energy change -9 ± 3 kJ/mol
* C=C(S)Br.OC(F)(F)F, barrier 287 ± 3 kJ/mol   energy change 58 ± 3 kJ/mol
* FCC(S)Br.O=C(F)F, barrier 327 ± 3 kJ/mol   energy change 47 ± 3 kJ/mol
* COC(F)(F)F.S=CBr, barrier 369 ± 3 kJ/mol   energy change 90 ± 3 kJ/mol

* * *

Reactions of C#[N+][O-].COCCBr
* C[O+](/C=N\[O-])CCBr, barrier 133 ± 2 kJ/mol   energy change 127 ± 2 kJ/mol  (addition)
* O/N=C\COCCBr, barrier 208 ± 2 kJ/mol   energy change -141 ± 2 kJ/mol  (addition)
* COCCO/N=C\Br, barrier 230 ± 3 kJ/mol   energy change -95 ± 2 kJ/mol